Lowest calculated barriers found (electronic energies, gas phase; products apart; ±0.6 kcal/mol)

reaction, barrier, reaction energy (kcal/mol)
C/C(=C\CO)C(C)(C)[SiH3]>>CC1(C)[SiH2]C1(C)CCO,54.0,11.2
C/C(=C\CO)C(C)(C)[SiH3]>>C=CC(C)=C(C)C.O[SiH3],56.0,-15.7
C/C(=C\CO)C(C)(C)[SiH3]>>C=CC(=C)C(C)(C)[SiH3].O,62.9,11.4
C/C(=C\CO)C(C)(C)[SiH3]>>C[C@H]([C@H]1CO1)C(C)(C)[SiH3],74.5,11.6
C/C(=C\CO)C(C)(C)[SiH3]>>C=C=C(C)C(C)(C)[SiH3].O,79.2,20.3